[4+2] cycloaddition: 6 computed examples (gas phase, no zero-point energy; relative to separate molecules; ±0.04 eV)

(reaction energy, barrier; eV)
C=P.CC(=O)Oc1ccccn1 → CC(=O)O[C@@]12C=C[C@@H](C=N1)CP2: -0.39, 0.79
NC(=O)c1ccccn1.c1ccoc1 → NC(=O)[C@@]12C=C[C@@H](C=N1)[C@@H]1C=CO[C@@H]12: 0.56, 1.58
C=CC=C.NC(=O)c1ccccn1 → C=C[C@@H]1CN2C=C[C@@H]1C=C2C(N)=O: 0.73, 1.95
C#N.COC(=O)c1ccccn1 → COC(=O)[C@@]12C=C[C@@H](C=N1)N=C2: 0.77, 1.82
C=C(Cl)C(C)=O.C=C=C1SC1=S → C=C1C2=C(SCC1(Cl)C(C)=O)S2: -1.14, 0.97
C#[N+][O-].Oc1ccccn1 → [O-][N+]1=C[C@@H]2C=C[C@H]1N=C2O: 0.11, 1.63